Calculated reactions, lowest barriers found (gas phase, electronic energies; products apart; ±0.6 kcal/mol)

CS[C@]1(N)CC[C@H]1Cl
* CS.N=C1CCC1Cl, Ea = 53.9 kcal/mol, reaction energy 21.2 kcal/mol  (loss of methanethiol)
* CSC(=N)CCCCl, Ea = 88.9 kcal/mol, reaction energy -11.6 kcal/mol
* CCC(Cl)C(=N)SC, Ea = 93.6 kcal/mol, reaction energy -10.1 kcal/mol